Calculated relative energies of isomers, eV (gas phase, electronic energies; best shapes found; from a machine-learned potential, ±0.03 eV)

isomer,energy
C[Si@](O)(Br)[C@@]12C[C@@H]1C2,0.00
C[Si@H](Br)O[C@@]12C[C@@H]1C2,1.28
C=CC(=C)[SiH](C)OBr,2.41
C[Si@H](OBr)[C@@]12C[C@@H]1C2,3.36

isomer,energy
C=N[Si](C)(CC)CCF,0.00
C=C[Si](C)(CCF)NC,0.05
C[C@H]1N(C)[Si@]1(C)CCF,1.10

isomer,energy
C=NCNC(=S)CCC,0.00
CCCC1=NCN(S)C1,0.29
CCCC1=CN(S)CN1,0.65
CCCC12CN(CN1)S2,1.08

isomer,energy
C/C=C1/[C@H](C)CCO[C@@]1(C)S,0.00
C/C=C/C(C)CCOC(C)=S,0.04
C/C=C(\C(C)=S)C(C)CCO,0.40